Computed reactions and their energies (gas phase, electronic energies; products apart; closed-shell steps only; from a machine-learned potential, ±0.7 kcal/mol)

**CCOC(=O)SC(C)=C=O**

| product | reaction energy (kcal/mol) | kind |
|---|---|---|
| C=C.CC(=C=O)SC(=O)O | 19.0 | loss of ethylene |
| C=C1SC1=O.CCOC=O | 33.8 |  |
| C=C=C=O.CCOC(O)=S | 46.6 |  |
| CC(=C=O)S[C]O.CC=O | 68.9 | loss of acetaldehyde |

**C/C=C(\C)N(C#N)CC**

| product | reaction energy (kcal/mol) | kind |
|---|---|---|
| C=C.CC/C(C)=N/C#N | 15.0 | loss of ethylene |

**CN(C)O[Si](C)(C)C**

| product | reaction energy (kcal/mol) | kind |
|---|---|---|
| C=NC.C[Si](C)(C)O | -19.1 |  |
| C[N+](C)(C)[Si](C)(C)[O-] | -23.8 |  |
| CN=O.C[Si](C)(C)C | 45.2 |  |
| C.[CH2-][Si]1(C)O[N+]1(C)C | 54.5 | loss of methane |

**CCSC1(CC)CNOC1**

| product | reaction energy (kcal/mol) | kind |
|---|---|---|
| CCSC(C=O)(CC)CN | -36.4 |  |
| C=C.CCC1(S)CNOC1 | 23.7 | loss of ethylene |
| CCSCC1(C)CNOC1 | -1.0 |  |

**CC(=S)[C@@]1(C)C[C@H](C)[C@@H]1Cl**

| product | reaction energy (kcal/mol) | kind |
|---|---|---|
| C=C(S)[C@@]1(C)C[C@H](C)[C@@H]1Cl | 4.0 | [1,3] hydrogen shift |
| CC1=C[C@H](C)[C@@H]1Cl.CC=S | 29.9 |  |
| C=C1C[C@H](C)[C@@H]1Cl.CC=S | 30.7 |  |

**CC(O)(CF)C(=C=O)CCF**

| product | reaction energy (kcal/mol) | kind |
|---|---|---|
| C/C(CF)=C(\CCF)C(=O)O | -23.2 | [1,3] shift of a group |
| CC(=O)CF.OC#CCCF | 42.5 |  |
| C=CC(=C=O)C(C)(O)CF.F | 10.1 | loss of hydrogen fluoride |
| C[C@@]1(CF)OC(=O)[C@H]1CCF | -17.9 |  |
| C=C(CF)C(=C=O)CCF.O | 13.2 | loss of water |
| CC1(CF)OC(O)=C1CCF | 10.6 |  |
| O=C1C[C@@](O)(CF)[C@H]1CCF | -2.4 |  |
| C.O=C=C(CCF)C(=O)CF | 3.9 | loss of methane |